Calculated relative energies of isomers, kcal/mol (gas phase, no zero-point energy; best shapes found)

| isomer | energy |
|---|---|
| C=CC(=O)OC=O | 0.0 |
| O=C=CCOC=O | 9.0 ± 0.3 |
| O=COC1=CCO1 | 33.9 ± 0.3 |

| isomer | energy |
|---|---|
| Nc1occ(F)c1F | 0.0 |
| NC(F)=C=C(F)C=O | 19.1 ± 0.6 |
| N=C(F)C1=C(F)CO1 | 24.2 ± 0.6 |
| N/C(F)=C1\OC=C1F | 38.0 ± 0.6 |
| FC1=CO[C@]12N[C@@H]2F | 51.3 ± 0.6 |
| N[C@]1(F)[C@@H]2O[C][C@@]21F | 91.8 ± 0.6 |